Easiest reactions found, calculated (electronic energies, gas phase; reactants and products apart; closed-shell steps only)

product, reaction energy, barrier (eV)

From C=C(F)N1C[C@@H](NC)O[C@H]1Cl
C=C(F)N(C/C=N\C)C(O)Cl	0.65 ± 0.03	2.51 ± 0.04
C#CN1C[C@@H](NC)O[C@H]1Cl.F	1.52 ± 0.03	2.95 ± 0.03  (loss of hydrogen fluoride)
C=C(F)N(C)C(Cl)O/C=N/C	0.51 ± 0.03	3.92 ± 0.03
CN1C[C@H](F)N2C[C@@H]1O[C@H]2Cl	-0.03 ± 0.03	5.42 ± 0.04

* * *

From COCB(C)PC(F)[SiH3]
COCB(C)F.[SiH3]C=P	-1.02 ± 0.03	0.72 ± 0.03
COCB(C)PC[SiH2]F	-2.68 ± 0.03	1.46 ± 0.03
COCB(C)/P=C/[SiH3].F	0.45 ± 0.03	2.33 ± 0.03  (loss of hydrogen fluoride)
C[B-]1=[PH]=C[SiH2][O+](C)C1.F	0.61 ± 0.03	3.12 ± 0.03  (loss of hydrogen fluoride)

* * *

From CP(C)/C(COC(F)(F)F)=N\O
CP(C)O.N#CCOC(F)(F)F	-1.37 ± 0.04	2.38 ± 0.04
CP(C)/C(COC(F)(F)F)=[NH+]\[O-]	0.45 ± 0.04	2.57 ± 0.04  ([1,2] hydrogen shift)
CP(C)/C(=C\OC(F)(F)F)NO	0.64 ± 0.04	2.82 ± 0.04  ([1,3] hydrogen shift)
C.C/P=C(/COC(F)(F)F)N=O	1.74 ± 0.09	2.87 ± 0.04  (loss of methane)
CPC.[O-][N+]#CCOC(F)(F)F	1.78 ± 0.04	3.00 ± 0.04
CP(C)C(COC(F)(F)F)N=O	0.62 ± 0.04	3.19 ± 0.04  ([1,3] hydrogen shift)

* * *

From CC(C)N[C@@]1(Cl)O[C@@H]1O
CC(C)NC(=O)C=O.Cl	-1.01 ± 0.03	0.41 ± 0.03  (loss of hydrogen chloride)
CC(C)/N=C(/Cl)C(O)O	-0.49 ± 0.03	2.64 ± 0.03
C=CC.N[C@@]1(Cl)O[C@@H]1O	0.94 ± 0.03	3.42 ± 0.03  (loss of propene)

* * *

From NCC(N)C/C(O)=C1/CS1
N.N/C=C/C/C(O)=C1/CS1	0.62 ± 0.03	3.42 ± 0.03  (loss of ammonia)

* * *

From NCC/C=N/O
N#CCCN.O	-1.45 ± 0.02	2.64 ± 0.02  (loss of water)
NCCC#[N+][O-].[H][H]	1.79 ± 0.02	2.97 ± 0.02  (loss of hydrogen)
NCCCN=O	0.67 ± 0.02	3.32 ± 0.02  ([1,3] hydrogen shift)
C/C=N/O.C=N	0.90 ± 0.02	4.46 ± 0.02

* * *

From C=C(C)/N=C/N.NCCNO
CC(CONCCN)/N=C/N	-0.48 ± 0.03	2.60 ± 0.04  (addition)
CC(CNCCNO)/N=C/N	-0.58 ± 0.03	2.66 ± 0.03  (addition)
C[C@@H](C[C@@H](CN)NO)/N=C/N	-0.86 ± 0.03	4.17 ± 0.04  (addition)

* * *

From C#CC(C)(CC)OCC
C=C=C(C)CC.CC=O	0.12 ± 0.02	2.00 ± 0.02  (loss of acetaldehyde)
C=C.C=C=C(C)OCC	1.02 ± 0.02	2.66 ± 0.02  (loss of ethylene)
C#CC(C)(O)CC.C=C	0.77 ± 0.02	3.12 ± 0.02  (loss of ethylene)
C=C1CCOC1(C)CC	-1.38 ± 0.02	3.42 ± 0.02
C=O.CC=C=C(C)CC	0.41 ± 0.02	3.97 ± 0.02  (loss of formaldehyde)